Calculated reactions and barriers (gas phase, no zero-point energy; reactants and products apart; closed-shell steps only; from a machine-learned potential)

C1OC12C[C:4]2=[CH2:3].CC(N)/[CH:2]=N/[CH3:1] → C[C@H](N)[C@@H:2](N=[CH2:1])[CH2:3][C@@H:4]1C[C@]12CO2 (addition): broken C1–H5; formed C2–C3, H5–C4; barrier 1.31 ± 0.04 eV, energy change -1.43 ± 0.04 eV

* * *

CO[C@H]1[C@H](C)C[NH:1][C@H:2]1[CH3:3] → CO[C@H]1[C@H](C)C[N:1]=[CH:2]1.[CH4:3] (loss of methane): broken N1–H4, C2–C3; formed C3–H4; barrier 3.61 ± 0.09 eV, energy change +0.55 ± 0.03 eV

CO[C@@H]1[C@H](C)[NH:3][CH2:2][C@H:1]1C → CO[C@H]([C@H](C)[N:3]=[CH2:2])[CH2:1]C (rearrangement): broken C1–C2, N3–H4; formed C1–H4; barrier 4.86 ± 0.03 eV, energy change +0.51 ± 0.03 eV

* * *

CC[CH2:1][N:2](C)[CH2:3]C#[N:4] → C(=[CH2:3])=[NH:4].CC/[CH:1]=[N:2]/C (fragmentation): broken C1–H5, N2–C3; formed N4–H5; barrier 2.97 ± 0.02 eV, energy change +1.55 ± 0.02 eV

CCC[N:1]([CH3:2])[CH2:3]C#[N:4] → C(=[CH2:3])=[NH:4].CCC[N:1]=[CH2:2] (fragmentation): broken N1–C3, C2–H5; formed N4–H5; barrier 3.02 ± 0.02 eV, energy change +1.70 ± 0.02 eV

C[CH2:1][CH2:2][N:3](C)CC#N → C[CH:1]=[CH2:2].C[NH:3]CC#N (loss of propene): broken C1–H4, C2–N3; formed N3–H4; barrier 3.41 ± 0.02 eV, energy change +0.87 ± 0.02 eV

CN(C[CH2:1]C)C[C:2]#[N:3] → CN1C[CH:1](C)[C:2](=[NH:3])C1 (rearrangement): broken C1–H4; formed C1–C2, N3–H4; barrier 4.15 ± 0.03 eV, energy change -0.09 ± 0.03 eV

* * *

O=C(O)C[C:1](=O)[N+:2](=O)[O-:3] → O=C(O)C[C:1](=O)[O:3][N:2]=O ([1,2] shift of a group): broken C1–N2; formed C1–O3; barrier 1.34 ± 0.03 eV, energy change -0.55 ± 0.03 eV

O=[C:1]([CH2:2][C:3](=O)[OH:4])[N+:5](=O)[O-:6] → O=[C:1]=[CH2:2].O=[C:3]=[O:4].O=[N:5][OH:6] (fragmentation): broken C1–N5, C2–C3, O4–H7; formed O6–H7; barrier 1.34 ± 0.03 eV, energy change +0.38 ± 0.03 eV

O=C(O)[CH2:2][C:1](=O)[N+:3](=O)[O-:4] → O=C(O)[CH:2]=[C:1]=O.O=[N:3][OH:4] (fragmentation): broken C1–N3, C2–H5; formed O4–H5; barrier 1.59 ± 0.03 eV, energy change +0.47 ± 0.03 eV

O=[C:1]([CH2:2][C:3](=O)O)[N+:4](=O)[O-:5] → O=[C:1]=[CH2:2].O=[C:3](O)[O:5][N:4]=O (loss of ketene): broken C1–N4, C2–C3; formed C3–O5; barrier 2.14 ± 0.03 eV, energy change +0.80 ± 0.03 eV